Computed reactant, transition state and product (gas phase, no zero-point energy; machine-learned potential, ±1.3 kcal/mol)

CC1=C(C)NOC1 → CC(=N)C(C)C=O

16
reactant, positions in Å
C 0.63 1.04 -1.45
C 0.01 -0.02 -0.60
C -0.07 -0.11 0.72
C 0.45 0.77 1.80
N -0.87 -1.22 1.13
O -1.02 -2.03 -0.07
C -0.78 -1.16 -1.18
H -0.12 1.54 -2.06
H 1.36 0.61 -2.13
H 1.13 1.79 -0.85
H 1.01 1.60 1.39
H 1.11 0.22 2.47
H -0.37 1.16 2.40
H -0.34 -1.82 1.75
H -1.73 -0.82 -1.61
H -0.24 -1.73 -1.94

16
transition state, 38.7 kcal/mol above the reactant
C 0.69 0.89 -1.33
C 0.06 -0.16 -0.48
C 0.03 -0.22 0.90
C 0.36 0.96 1.77
N -0.56 -1.24 1.56
O -1.16 -2.21 -0.38
C -0.85 -1.14 -1.16
H -0.02 1.27 -2.06
H 1.53 0.46 -1.88
H 1.07 1.72 -0.75
H 0.88 1.75 1.23
H 0.99 0.65 2.61
H -0.56 1.36 2.18
H -0.29 -2.13 1.15
H -1.72 -0.59 -1.56
H -0.30 -1.54 -2.03

16
product, -35.4 kcal/mol relative to the reactant
C 0.17 0.88 -1.32
C -0.53 -0.16 -0.46
C 0.05 -0.28 0.96
C 0.60 0.97 1.57
N 0.04 -1.35 1.66
O -1.26 -2.40 -0.90
C -0.51 -1.50 -1.15
H -0.28 0.93 -2.31
H 1.23 0.64 -1.44
H 0.11 1.88 -0.88
H 1.49 1.31 1.04
H 0.85 0.78 2.60
H -0.14 1.78 1.51
H -0.38 -2.12 1.15
H -1.58 0.11 -0.33
H 0.29 -1.63 -1.90

Bond lengths, start to saddle to product (Å; atoms in order): N5-O6 1.45, 2.25, 3.06; C7-H15 1.10, 1.10, 2.11; C2-H15 2.16, 2.12, 1.09